Lowest calculated barriers found (gas phase, no zero-point energy; products apart; machine-learned potential, ±0.7 kcal/mol)

Reactions of COC/C(CO)=C(\C)[SiH3]
→ COCC1=C(C)[SiH2]OC1.[H][H]: barrier 35.5 kcal/mol, ΔE = -15.9 kcal/mol  (loss of hydrogen)
→ C=C(CO)C(C)[SiH3].C=O: barrier 47.4 kcal/mol, ΔE = 8.5 kcal/mol  (loss of formaldehyde)
→ C=C([SiH3])C(=C)CO.CO: barrier 63.5 kcal/mol, ΔE = 14.2 kcal/mol  (loss of methanol)
→ COC[C@]1([C@H](C)[SiH3])CO1: barrier 67.8 kcal/mol, ΔE = 7.2 kcal/mol
→ C=C(COC)C(C)=[SiH2].O: barrier 69.5 kcal/mol, ΔE = 24.3 kcal/mol  (loss of water)


Reactions of CC(C)(CO)[SiH](C[SiH3])CS
→ C=C(C)C.O[SiH](C[SiH3])CS: barrier 46.7 kcal/mol, ΔE = -17.1 kcal/mol
→ C=[Si](CS)C(C)(C)CO.[SiH4]: barrier 64.0 kcal/mol, ΔE = 53.6 kcal/mol
→ CC(C)(CO)C[SiH](S)C[SiH3]: barrier 75.3 kcal/mol, ΔE = -21.7 kcal/mol
→ C=O.CC(C)[SiH](C[SiH3])CS: barrier 87.5 kcal/mol, ΔE = 19.9 kcal/mol  (loss of formaldehyde)
→ C[Si@H](CS)C(C)(C)[C@@H](O)[SiH3]: barrier 92.0 kcal/mol, ΔE = 7.8 kcal/mol